Calculated reactions, lowest barriers found (gas phase, no zero-point energy; products apart; closed-shell steps only; from a machine-learned potential)

CCC(Br)c1ccc(F)cc1

| product | reaction energy (kcal/mol) | barrier (kcal/mol) | kind |
|---|---|---|---|
| Br.C/C=C/c1ccc(F)cc1 | 18.4 ± 0.8 | 46.7 ± 0.8 | loss of hydrogen bromide |
| CCC(Br)C1=CCC(F)=C=C1 | 74.4 ± 0.8 | 108.8 ± 0.8 |  |

N[C@@H]1CO[C@H](N[N+](=O)[O-])C1

| product | reaction energy (kcal/mol) | barrier (kcal/mol) | kind |
|---|---|---|---|
| N[C@@H]1CO[C@H](/N=[N+](\[O-])O)C1 | 12.9 ± 0.7 | 43.4 ± 0.7 | [1,3] hydrogen shift |
| N=[N+]([O-])O[C@@H]1C[C@H](N)CO1 | 14.7 ± 0.7 | 50.8 ± 0.7 | [1,3] shift of a group |
| N=C1CC(N)CO1.O=NO | -6.5 ± 0.7 | 59.9 ± 0.7 |  |
| N=[N+]([O-])OCC(N)CC=O | 18.9 ± 0.7 | 82.8 ± 0.7 |  |

C=C([SiH3])C[C@@H](OCS)[C@@H](N)O

| product | reaction energy (kcal/mol) | barrier (kcal/mol) | kind |
|---|---|---|---|
| C=C([SiH3])C[C@@H](O)[C@@H](N)O.C=S | 18.3 ± 0.8 | 42.2 ± 0.8 |  |
| C=C([SiH3])CC(C=O)OCS.N | 13.8 ± 0.8 | 44.0 ± 0.8 | loss of ammonia |
| C=C([SiH3])CC(C=N)OCS.O | 15.4 ± 0.8 | 55.8 ± 0.8 | loss of water |
| C[C@@]1([SiH3])C[C@@H](OCS)[C@@H](N)O1 | -6.4 ± 0.8 | 57.2 ± 0.8 |  |
| C=C([SiH3])/C=C/C(N)O.OCS | 14.9 ± 0.8 | 70.0 ± 0.8 |  |

CN1C[C@@H]1SC(=C=O)[C@H](O)Cl

| product | reaction energy (kcal/mol) | barrier (kcal/mol) | kind |
|---|---|---|---|
| CN1CC1SC(=C=O)C=O.Cl | 5.6 ± 0.8 | 22.3 ± 0.8 | loss of hydrogen chloride |
| CN1C2CC([O-])=C(C(O)Cl)[S+]21 | 0.3 ± 0.8 | 45.8 ± 0.8 |  |
| CN1C[C@@H]1S[C@@H](C=O)C(=O)Cl | -12.2 ± 0.8 | 53.5 ± 0.9 |  |
| CN1C[C@@H]1SC1=C(O)O[C@@H]1Cl | 17.9 ± 0.8 | 77.0 ± 0.8 |  |

C/C(N)=C(\C)[C@@]1(Cl)O[C@H]1N

| product | reaction energy (kcal/mol) | barrier (kcal/mol) | kind |
|---|---|---|---|
| C/C(=C(\Cl)C=O)C(C)(N)N | -5.2 ± 0.7 | 45.6 ± 0.7 |  |
| C=C(N)/C(C)=C(\Cl)C(N)O | -2.5 ± 0.7 | 61.3 ± 0.7 |  |
| C/C(N)=C(\C)C(O)(Cl)C=N | -10.3 ± 0.7 | 61.8 ± 0.7 |  |

COP(=O)(OC)O[C@@H]1C[C@H](SC)CO1

| product | reaction energy (kcal/mol) | barrier (kcal/mol) | kind |
|---|---|---|---|
| COP(=O)(O)OC.CSC1C=COC1 | 17.5 ± 1.0 | 44.9 ± 1.0 |  |
| COP1(O)(O[C@@H]2C[C@H](SC)CO2)CO1 | 49.0 ± 1.0 | 70.4 ± 1.0 |  |
| COP(=O)(OC)OC1CC=CO1.CS | 22.4 ± 1.0 | 75.7 ± 2.2 | loss of methanethiol |
| COP(=O)(OC)O/C=C\C(CO)SC | 17.8 ± 1.0 | 90.1 ± 1.0 |  |
| COP(=O)(OC)O/C=C/C(CO)SC | 17.9 ± 1.0 | 91.4 ± 1.0 |  |
| COP(=O)(OC)OCCC(C=O)SC | 3.5 ± 1.0 | 98.3 ± 2.2 |  |